Calculated relative energies of isomers, kcal/mol (electronic energies, gas phase; best shapes found)

O=C1C=NCCC1 < OC1=CN=CCC1 < OC1=CCCN=C1 < OC1=CNCC=C1 < O[C@@H]1[C@H]2CC=N[C@@H]12 < C=C/C(O)=C\N=C < OC12C=CCN1C2 < OC1=CCC=[NH+][CH-]1
0.0, 7.0 ± 0.5, 8.5 ± 0.5, 14.7 ± 0.5, 21.8 ± 0.5, 26.1 ± 0.5, 28.3 ± 0.5, 32.6 ± 0.5

CC1=C2CC2(C)C=CC1 < C=C/C=C(\C)CC#CC < C=C=C1CC1(C)CC=C
0.0, 1.1 ± 0.4, 22.3 ± 0.4

NC(=O)OC(=O)CF < N=C(O)OC(=O)CF < NC(=O)O/C(O)=C\F
0.0, 16.1 ± 0.6, 17.7 ± 0.6

N#Cc1ccc(CN=C=O)cc1 < N#CC1=CC/C(=C\N=C=O)C=C1 < N#CC1=C[C@@H]2C(=O)N=C[C@@H]2C=C1 < N#CC1=C[C@@H]2C(=O)N=C[C@H]2C=C1 < N#Cc1ccc(/C=N\[C]O)cc1
0.0, 24.2 ± 0.8, 25.8 ± 0.8, 37.0 ± 0.8, 47.1 ± 0.8